Computed reactions and barriers (gas phase, electronic energies; machine-learned potential, ±0.7 kcal/mol)

reactant: N=C[C:1]1(N)C(Cl)=C[O:2]1
product: N=C/[C:1](N)=C(/Cl)C=[O:2]
bonds: broken C1-O2
barrier: 2.8 kcal/mol
reaction energy: -33.7 kcal/mol

* * *

reactant: C[C@@H]1[C@H]2C[C@@:2]2(C#[CH:1])[C@:3]1(O)[SH:4]
product: C[C@H]([C@H]1C[C:2]1=C=[CH2:1])[C:3](O)=[S:4]
bonds: broken C2-C3, S4-H5; formed C1-H5
barrier: 32.7 kcal/mol
reaction energy: -9.4 kcal/mol

reactant: C#C[C@@:1]12C[C@@H]1[C@@H](C)[C@:2]2(S)[OH:3]
product: C#C[C@H:1]1C[C@@H]1[C@@H](C)[C:2](S)=[O:3]
bonds: broken C1-C2, O3-H4; formed C1-H4
barrier: 67.1 kcal/mol
reaction energy: -20.3 kcal/mol

reactant: C#C[C@@]12C[C@@H]1[C@@H:1](C)[C@:2]2(S)[OH:3]
product: C#C[C@@]1([C:2](S)=[O:3])C[C@@H]1[CH2:1]C
bonds: broken C1-C2, O3-H4; formed C1-H4
barrier: 73.3 kcal/mol
reaction energy: -21.5 kcal/mol